Calculated reaction energies (gas phase, no zero-point energy; reactants and products apart; closed-shell steps only; machine-learned potential)

CCC[SiH2][BH2-][SH+]/C=C(/Br)C=N

| product | reaction energy (kJ/mol) | kind |
|---|---|---|
| CCC[SiH2][BH2-]S/C=C(/Br)C=[NH2+] | -62 ± 3 | [1,5] hydrogen shift |
| CCC[SiH2][BH2-][S+]1CC1(Br)C=N | -5 ± 3 |  |
| C=C(Br)C=N.CCC[SiH2]BS | -68 ± 3 |  |
| CCC[SiH]1[BH2-][SH+]C=C(Br)C1N | -99 ± 3 |  |
| Br.CCC[SiH2][BH2-][SH+]C#CC=N | 166 ± 3 | loss of hydrogen bromide |

C[C@@H](N)[C@](O)(S)CO

| product | reaction energy (kJ/mol) | kind |
|---|---|---|
| CC(N)C(=S)CO.O | 54 ± 2 | loss of water |
| CC(N)C(=O)CO.S | 43 ± 2 | loss of hydrogen sulfide |
| C/C(N)=C(\S)CO.O | 46 ± 2 | loss of water |
| C=O.C[C@@H](N)[C@H](O)S | 90 ± 2 | loss of formaldehyde |
| CCN.O=C(S)CO | 47 ± 2 |  |

CC1(N)CC[SiH2]CC1

| product | reaction energy (kJ/mol) | kind |
|---|---|---|
| C[C@]12CC[Si@H](CC1)N2.[H][H] | 46 ± 2 | loss of hydrogen |
| CCC1(C)CC[SiH2]N1 | -44 ± 2 |  |
| CC1=CC[SiH2]CC1.N | 65 ± 2 | loss of ammonia |
| C=C1CC[SiH2]CC1.N | 70 ± 2 | loss of ammonia |
| N[C@]12CC[Si@H](CC1)C2.[H][H] | 95 ± 2 | loss of hydrogen |
| C.N=C1CC[SiH2]CC1 | 61 ± 2 | loss of methane |
| CC[SiH2]CCC(C)=N | 53 ± 2 |  |

NCC1(Cl)CSC1

| product | reaction energy (kJ/mol) | kind |
|---|---|---|
| Cl.NCC1=CSC1 | 96 ± 2 | loss of hydrogen chloride |
| C=C(Cl)CN.C=S | 136 ± 2 | retro-[2+2] cycloaddition |
| C=N.ClC1CSC1 | 109 ± 2 |  |

COCC(C)P.NC[SiH]1CO1

| product | reaction energy (kJ/mol) | kind |
|---|---|---|
| CCO[Si@@H](CN)OC[C@H](C)P | -343 ± 3 |  |
| CO[C@@H](O[Si@H](C)CN)[C@@H](C)P | -239 ± 3 |  |

CCN(N)CF

| product | reaction energy (kJ/mol) | kind |
|---|---|---|
| CC/N=C\F.N | -48 ± 2 | loss of ammonia |
| F.NN1CCC1 | 89 ± 2 | loss of hydrogen fluoride |
| C/C=N/CF.N | -43 ± 2 | loss of ammonia |

C=C(CN)N1SS1.C=C1C=C(C)N1

| product | reaction energy (kJ/mol) | kind |
|---|---|---|
| C=C1N=C(C)[C@@H]1C[C@@H](CN)N1SS1 | -138 ± 4 | addition |
| C[C@@]12C=C(CC[C@]1(CN)N1SS1)N2 | 16 ± 4 | [4+2] cycloaddition |

CCOC(=O)C(C)N=C=S

| product | reaction energy (kJ/mol) | kind |
|---|---|---|
| C=CC(=O)OCC.N#CS | 117 ± 3 |  |
| C=C.CC(N=C=S)C(=O)O | 80 ± 3 | loss of ethylene |
| C/C=C(/OCC)OSC#N | 212 ± 3 | [3,3] sigmatropic shift |
| CCOC1OC(=S)N=C1C | 72 ± 3 |  |
| CCO/C(O)=C(/C)N=C=S | 96 ± 3 | [1,3] hydrogen shift |

CON/C(S)=C/S

| product | reaction energy (kJ/mol) | kind |
|---|---|---|
| C=O.N=C(S)CS | -120 ± 2 | loss of formaldehyde |
| CO.N=C1SC1S | -61 ± 2 | loss of methanol |
| CONC(=S)C=S.[H][H] | 90 ± 2 | loss of hydrogen |
| CONC(=S)CS | -49 ± 2 | [1,3] hydrogen shift |
| CO/N=C(\S)CS | -65 ± 2 | [1,3] hydrogen shift |

C/C=C\NBO.C[C@@H]1C2=C[C@H]21

| product | reaction energy (kJ/mol) | kind |
|---|---|---|
| CC1=C2[C@H]1[C@@H]2[C@H](C)CNBO | -99 ± 3 | addition |
| C[C@@H]1[C@@H]2[C@H]1[C@H]2[C@H](C)/C=N/BO | -184 ± 3 | addition |

C=CC(C)(C)SC

| product | reaction energy (kJ/mol) | kind |
|---|---|---|
| C=S.CC=C(C)C | 106 ± 2 |  |

C=C1NOC/C(=C/O)O1

| product | reaction energy (kJ/mol) | kind |
|---|---|---|
| C[C@@]12NOC[C@]1(C=O)O2 | -23 ± 3 |  |
| CC(=N)O/C(C=O)=C\O | -213 ± 3 |  |
| C=C(CO)OC(=C)N=O | 74 ± 3 |  |
| C=C=NOCC(=O)CO | 28 ± 3 |  |